Loss of hydrogen fluoride, calculated reaction energy and barrier (gas phase, no zero-point energy; products apart; closed-shell steps only; from a machine-learned potential)

reaction energy, barrier in kcal/mol
C=C=C1[C@@H](F)O[C@H]1S | C=C=C(C=O)C=S.F | -6.4 ± 0.6 | 39.0 ± 0.6
BC(C)(C)C(O)(F)C(Cl)=C=C | BC(C)(C)C(=O)C(Cl)=C=C.F | 4.8 ± 0.8 | 40.0 ± 0.8
CC[C@](O)(F)[C@@H](C)N | CCC(=O)C(C)N.F | 13.4 ± 0.6 | 43.6 ± 0.6
NC/C(F)=N/O | F.NCC#[N+][O-] | 23.1 ± 0.4 | 47.7 ± 0.4
C/C(O)=C(/CN(C)F)N=O | C/N=C\C(N=O)=C(\C)O.F | -22.7 ± 0.7 | 54.0 ± 0.7
NC/C(N)=C(/O)F | F.NCC(N)=C=O | 17.0 ± 0.5 | 55.4 ± 0.5
C[C@H]1CS[C@](C)(F)C1 | CC1=CC(C)CS1.F | 14.1 ± 0.6 | 55.9 ± 0.6
FC12CCOOON1N=CO2 | F.O=[N+]1N=CO/C1=C/CO[O-] | 14.3 ± 2.1 | 56.3 ± 0.8
C=N[C@H](O)[C@](C)(F)Br | C=N/C(O)=C(\C)Br.F | 7.8 ± 0.6 | 68.3 ± 0.6
FC(CS)C1=CCCO1 | F.SC/C=C1/C=CCO1 | 6.9 ± 0.6 | 72.3 ± 0.6